Calculated barriers for different R in [R]C1=CC(=O)C=CC1=O with hydrogen bromide (addition) (gas phase, no zero-point energy; relative to separate molecules; lowest routes found; machine-learned potential)

R = propargyl: Br.C#CCC1=CC(=O)C=CC1=O → C#CCC1=CC(O)(Br)C=CC1=O

R,barrier / kcal/mol,reaction energy / kcal/mol
methoxy,14.7 ± 0.8,-3.2 ± 0.8
vinyl,15.6 ± 0.8,-5.1 ± 0.8
tert-butyl,15.8 ± 0.9,-5.4 ± 0.9
methylsulfinyl,17.2 ± 0.8,-7.3 ± 0.9
fluoro,17.3 ± 0.7,-4.5 ± 0.8
isopropyl,17.3 ± 0.8,-5.2 ± 0.9
methoxycarbonyl,17.5 ± 0.9,-6.4 ± 0.9
propargyl,17.6 ± 0.8,-5.3 ± 0.9
H,17.7 ± 0.6,-5.5 ± 0.7
chloromethyl,17.8 ± 0.8,-6.1 ± 0.8
bromo,18.0 ± 2.1,-5.3 ± 0.7
formyl,20.1 ± 0.8,-7.0 ± 0.8